Computed reactions, easiest found (gas phase, no zero-point energy; reactants and products apart; closed-shell steps only)

# COCS[C@@H](C)C[C@H](C)Cl
→ CC(=S)CC(C)Cl.COC: ΔE = 17.3 ± 0.7 kcal/mol   barrier 65.9 ± 0.7 kcal/mol
→ CC[C@@H](Cl)[C@H](C)SCOC: ΔE = 0.4 ± 0.7 kcal/mol   barrier 67.5 ± 0.7 kcal/mol
→ C.COCS/C=C/C(C)Cl: ΔE = 18.0 ± 0.7 kcal/mol   barrier 89.1 ± 2.1 kcal/mol

---

# O[C@@]1(F)SP[C@H]1Cl
→ O=C(F)C(Cl)PS: ΔE = -9.7 ± 0.5 kcal/mol   barrier 37.0 ± 0.6 kcal/mol
→ O/C(F)=C\Cl.P=S: ΔE = 30.6 ± 0.5 kcal/mol   barrier 38.3 ± 0.5 kcal/mol
→ F.O=C1SPC1Cl: ΔE = 1.4 ± 0.5 kcal/mol   barrier 38.7 ± 0.5 kcal/mol
→ O[C@@]1(F)S[C@H]1PCl: ΔE = 3.2 ± 0.5 kcal/mol   barrier 40.3 ± 0.5 kcal/mol
→ O[C@](F)(Cl)[C@@H]1PS1: ΔE = -1.9 ± 0.5 kcal/mol   barrier 44.9 ± 0.5 kcal/mol
→ F.OC1=C(Cl)PS1: ΔE = 16.0 ± 0.5 kcal/mol   barrier 55.8 ± 0.5 kcal/mol
→ OPC(Cl)C(F)=S: ΔE = 4.1 ± 0.5 kcal/mol   barrier 56.2 ± 0.5 kcal/mol

---

# CN/C(=C\C=N)CO
→ C/N=C(/C=C\N)CO: ΔE = 2.0 ± 0.6 kcal/mol   barrier 9.1 ± 0.6 kcal/mol

---

# OCCN1[C@H](F)C[C@@H]1S
→ OCC[NH+]1C(F)CC1[S-]: ΔE = 13.9 ± 0.6 kcal/mol   barrier 30.7 ± 0.6 kcal/mol
→ OCCNC(F)CC=S: ΔE = -5.0 ± 0.6 kcal/mol   barrier 34.9 ± 0.6 kcal/mol
→ C=CN1[C@H](F)C[C@@H]1S.O: ΔE = 9.1 ± 0.6 kcal/mol   barrier 71.7 ± 0.6 kcal/mol
→ CC(F)N(C=S)CCO: ΔE = -17.2 ± 0.6 kcal/mol   barrier 75.1 ± 0.6 kcal/mol

---

# COc1ccc(C=C=O)cc1.[CH]N=O
→ COC1=CC=C(C=C=O)[C@@H]2C=NO[C@H]12: ΔE = -15.5 ± 1.0 kcal/mol   barrier 19.1 ± 1.0 kcal/mol
→ COc1ccc(C#CO/C=N\O)cc1: ΔE = 9.1 ± 1.0 kcal/mol   barrier 50.9 ± 1.0 kcal/mol

---

# C=C(/C=C\N)/C(CC)=C(/C)[SiH3]
→ CC/C(C(C)=[SiH2])=C(C)/C=C\N: ΔE = 20.3 ± 0.8 kcal/mol   barrier 50.0 ± 2.1 kcal/mol

---

# CO[C@@H](O)[C@@H]1CC1=N
→ CO.N=C1CC1C=O: ΔE = 12.7 ± 0.6 kcal/mol   barrier 44.4 ± 0.6 kcal/mol
→ COC=O.N=C1CC1: ΔE = 1.0 ± 0.6 kcal/mol   barrier 76.8 ± 0.6 kcal/mol
→ CO[C@@H](O)[C@H](C)C#N: ΔE = -39.5 ± 0.6 kcal/mol   barrier 77.3 ± 0.6 kcal/mol

---

# CC=C=C(CO)CN(N)[SiH3]
→ CC=C=C(CO)CN([NH3+])[SiH2-]: ΔE = 46.0 ± 0.7 kcal/mol   barrier 60.6 ± 0.7 kcal/mol
→ C/C=C/C1(CN(N)[SiH3])CO1: ΔE = -1.2 ± 0.7 kcal/mol   barrier 74.2 ± 0.7 kcal/mol
→ C=C(C#CC)CN(N)[SiH3].O: ΔE = 11.7 ± 0.7 kcal/mol   barrier 77.8 ± 0.7 kcal/mol
→ C=O.CC=C=CCN(N)[SiH3]: ΔE = 22.6 ± 0.7 kcal/mol   barrier 90.5 ± 0.7 kcal/mol